Hydrogen transfer between molecules, calculated (electronic energies, gas phase; relative to the pair in contact; products in contact; from a machine-learned potential)

(barrier, reaction energy; kcal/mol)
C=C(C)C#N.[OH-] → O.[CH-]=C(C)C#N: 0.8 ± 0.4, -3.6 ± 0.4
N#CCC(=O)O.[Br-] → Br.N#C/C=C(\[O-])O: 26.2 ± 0.6, 23.6 ± 0.6
N#CC1CC1.[CH2-]C#N → CC#N.N#C[C-]1CC1: 11.9 ± 0.6, 7.3 ± 0.6
C=C[O-].CC#CC#N → C=C=[C-]C#N.CC=O: 17.3 ± 0.6, -3.1 ± 0.6
C=C[O-].Cc1ccc(C#N)cc1 → C=CO.[CH2-]c1ccc(C#N)cc1: 13.9 ± 0.8, 8.3 ± 0.8
C=C[O-].N#Cc1ccc([N+](=O)[O-])cc1 → C=CO.N#CC1=C=CC(=[N+]([O-])[O-])C=C1: 11.4 ± 1.0, 11.1 ± 1.0